Computed reactions, easiest found (electronic energies, gas phase; reactants and products apart; closed-shell steps only)

Reactant: C#C[C@H]1C[C@@H]1/N=N/C
Product: C#CC(=C)/C=N\NC
Barrier: 51.2 ± 0.6 kcal/mol
Reaction energy: -5.8 ± 0.6 kcal/mol

Reactant: C#C[C@H]1C[C@@H]1/N=N/C
Product: C#C[C@H]1C[C@@H]1NN=C
Barrier: 68.3 ± 0.6 kcal/mol
Reaction energy: 2.7 ± 0.6 kcal/mol

Reactant: C#C[C@H]1C[C@@H]1/N=N/C
Product: C#CC1C/C1=N/NC
Barrier: 69.2 ± 0.6 kcal/mol
Reaction energy: 14.7 ± 0.6 kcal/mol

Reactant: C#C[C@H]1C[C@@H]1/N=N/C
Product: C#CCC/C=N/N=C
Barrier: 75.6 ± 2.1 kcal/mol
Reaction energy: -11.5 ± 0.6 kcal/mol

Reactant: C#C[C@H]1C[C@@H]1/N=N/C
Product: C#CC(C)/C=N/N=C
Barrier: 82.0 ± 2.1 kcal/mol
Reaction energy: -11.1 ± 0.6 kcal/mol

* * *

Reactant: COC1=CSN1C=O.CON
Product: CONC(O)N1[S+]2[CH-]C12OC
Barrier: 37.2 ± 0.8 kcal/mol
Reaction energy: -6.2 ± 0.8 kcal/mol

Reactant: COC1=CSN1C=O.CON
Product: CONC1(OC)CSN1C=O
Barrier: 46.3 ± 0.8 kcal/mol
Reaction energy: -28.6 ± 0.8 kcal/mol

* * *

Reactant: C=C(ON)C1N=C1C
Product: C=C1ON[C@]2(C)N[C@H]12
Barrier: 43.3 ± 0.6 kcal/mol
Reaction energy: -19.5 ± 0.6 kcal/mol

Reactant: C=C(ON)C1N=C1C
Product: C=C=N/C=C(\C)ON
Barrier: 53.6 ± 0.6 kcal/mol
Reaction energy: -8.3 ± 0.6 kcal/mol

Reactant: C=C(ON)C1N=C1C
Product: C=C1[C@H]2N1[C@@]2(C)ON
Barrier: 54.4 ± 0.6 kcal/mol
Reaction energy: 18.3 ± 0.6 kcal/mol

Reactant: C=C(ON)C1N=C1C
Product: C=C/N=C/C(=C)ON
Barrier: 79.0 ± 2.1 kcal/mol
Reaction energy: -13.6 ± 0.6 kcal/mol

* * *

Reactant: C=C1C2=CN[C@]2(C)[C@@H]1S
Product: C=C1C(C=N)=C(C)C1S
Barrier: 21.1 ± 0.6 kcal/mol
Reaction energy: -40.5 ± 0.6 kcal/mol

Reactant: C=C1C2=CN[C@]2(C)[C@@H]1S
Product: C=C(C=S)C1=C(C)NC1
Barrier: 30.2 ± 0.7 kcal/mol
Reaction energy: -32.0 ± 0.6 kcal/mol

Reactant: C=C1C2=CN[C@]2(C)[C@@H]1S
Product: C[C@]12S[C@H]1[C@@]1(C)NC=C21
Barrier: 40.5 ± 0.6 kcal/mol
Reaction energy: 3.9 ± 0.6 kcal/mol

* * *

Reactant: CO[C@H](N)[C@@](O)(F)/C(Cl)=N/O
Product: COC(N)C(=O)/C(Cl)=N/O.F
Barrier: 49.6 ± 0.8 kcal/mol
Reaction energy: 11.1 ± 0.8 kcal/mol

Reactant: CO[C@H](N)[C@@](O)(F)/C(Cl)=N/O
Product: CO.N=CC(O)(F)/C(Cl)=N/O
Barrier: 62.6 ± 0.8 kcal/mol
Reaction energy: 19.8 ± 0.8 kcal/mol

* * *

Reactant: C=CC1(C=O)OCNC1=C
Product: C=C=NCO/C(C=C)=C\O
Barrier: 50.6 ± 0.7 kcal/mol
Reaction energy: 22.3 ± 0.7 kcal/mol

Reactant: C=CC1(C=O)OCNC1=C
Product: O=CC12CCCC1=NCO2
Barrier: 69.0 ± 0.7 kcal/mol
Reaction energy: -22.2 ± 0.7 kcal/mol

Reactant: C=CC1(C=O)OCNC1=C
Product: C=CC(O)(C=O)C(=C)N=C
Barrier: 69.7 ± 0.7 kcal/mol
Reaction energy: 8.3 ± 0.7 kcal/mol

Reactant: C=CC1(C=O)OCNC1=C
Product: C=CC12COCC1=NCO2
Barrier: 83.9 ± 0.7 kcal/mol
Reaction energy: 0.9 ± 0.7 kcal/mol